Dissociation: 4 computed examples (electronic energies, gas phase; closed-shell steps only; machine-learned potential)

barrier in kcal/mol
- NON1OS1 → N1=[S+]O1.N[O-]: 16.8 ± 2.1
- Nc1ccc(/C=C/CCl)cc1 → C=CC=C1C=CC(=[NH2+])C=C1.[Cl-]: 45.6 ± 0.8
- CC(=C=C(N)ON)SN → C/C(C#CN)=[S+]/N.N[O-]: 48.5 ± 2.1
- CC[C@@H](C)[C@H](Br)NN → CCC(C)/C=[NH+]\N.[Br-]: 17.6 ± 0.6